Calculated reaction energies (gas phase, no zero-point energy; products apart; closed-shell steps only; machine-learned potential, ±3 kJ/mol)

**COC(=S)SC(C)C**
→ C=CC.COC(=S)S: reaction energy 106 kJ/mol  (loss of propene)
→ CSC(=O)SC(C)C: reaction energy -70 kJ/mol  ([1,3] shift of a group)
→ CC1CC(=S)S1.CO: reaction energy 84 kJ/mol  (loss of methanol)

**C[C@@H]1C[C@](C)(CCl)CO1**
→ C=CCC(C)(CO)CCl: reaction energy 58 kJ/mol
→ C/C=C/C(C)(CO)CCl: reaction energy 49 kJ/mol
→ CCCC(C)(C=O)CCl: reaction energy 9 kJ/mol
→ CCC(C)(CCl)CC=O: reaction energy 11 kJ/mol